Isomers by computed energy, kcal/mol (gas phase, electronic energies; best shapes found; machine-learned potential, ±0.7 kcal/mol)

| isomer | energy |
|---|---|
| O=C(S)OC1(F)C=CCC1 | 0.0 |
| C=CC(CC(=O)F)C(=O)S | 1.4 |
| C=CC(CC(=O)S)C(=O)F | 2.4 |
| C=C[C@@H]1C[C@@]1(F)OC(=O)S | 31.4 |
| C=C[C@@H]1C[C@@]1(F)OC(O)=S | 40.6 |

| isomer | energy |
|---|---|
| O=CNOCF | 0.0 |
| FC1CONO1 | 33.6 |
| FOC1CON1 | 103.2 |